Calculated start, saddle point and product (gas phase, electronic energies; ±0.6 kcal/mol)

C=C/C=C\C(Cl)=C=S → S=C1CC=CC=C1Cl (ring closure (ring of 6))

Reactant (Å):
C 0.888 -0.898 1.352
C 1.448 -0.178 0.372
C 0.843 0.939 -0.350
C -0.440 1.152 -0.704
C -1.578 0.256 -0.561
Cl -3.155 0.983 -0.466
C -1.536 -1.064 -0.582
S -1.424 -2.607 -0.541
H 1.450 -1.674 1.851
H -0.121 -0.717 1.693
H 2.481 -0.383 0.115
H 1.539 1.712 -0.653
H -0.685 2.088 -1.191

Transition state (Å), 9.2 kcal/mol above it:
C 0.834 -1.041 0.783
C 1.493 -0.089 0.060
C 0.883 1.170 -0.173
C -0.477 1.279 -0.282
C -1.409 0.201 -0.309
Cl -2.914 0.537 -1.135
C -1.229 -1.108 0.006
S -1.840 -2.534 0.306
H 1.183 -2.061 0.845
H 0.163 -0.716 1.568
H 2.439 -0.316 -0.419
H 1.486 2.036 -0.401
H -0.900 2.248 -0.514

Product (Å), at -35.4 kcal/mol:
C 0.516 -1.102 0.631
C 1.404 0.041 0.273
C 0.916 1.159 -0.280
C -0.496 1.272 -0.575
C -1.360 0.248 -0.368
Cl -3.015 0.456 -0.790
C -0.922 -1.035 0.157
S -1.895 -2.341 0.265
H 0.945 -2.049 0.302
H 0.481 -1.177 1.724
H 2.456 -0.049 0.506
H 1.558 1.994 -0.516
H -0.878 2.192 -0.994

Bond lengths, start to saddle to product (Å; atoms in order): C1–C7 3.10, 2.21, 1.52